Calculated relative energies of isomers, kcal/mol (gas phase, electronic energies; best shapes found; machine-learned potential, ±0.6 kcal/mol)

isomer,energy
CC1=NC(F)([S-])[NH+]=C1C,0.0
Cc1[nH]c(=S)n(F)c1C,17.1
C/C(=N\F)C(C)N=C=S,20.8
Cc1nc(S)n(F)c1C,23.8

isomer,energy
CC(C#N)C(=O)F,0.0
N=C1CC=C(F)O1,20.5
C/C=C(/F)OC#N,44.1
C=CC1(F)OC1=N,52.6

isomer,energy
C/C=C(C)\C(F)=C\C,0.0
C/C=C(C)\C(F)=C/C,0.3
CC/C(F)=C1\CC1C,19.1

isomer,energy
C[C@H]1O[C@H](O)N=C1F,0.0
C=C/C(F)=N\C(O)O,10.2
O/C=N/C(F)=C\CO,12.5